Calculated reactions (electronic energies, gas phase; relative to separate molecules; closed-shell steps only; machine-learned potential, ±0.04 eV)

CO[CH:4]=[CH2:3].F[CH:2](F)C=[NH:1]>>CO[CH:4]([NH:1]C=[C:2](F)F)[CH3:3]
broken C2–H5; formed N1–C4, H5–C3
Ea = 1.87 eV, ΔE -0.58 eV

C(=[CH2:3])[O:4][CH3:5].FC(F)[CH:1]=[NH:2]>>FC(F)[CH:1]([NH:2][CH3:5])[CH2:3]C=[O:4]
broken O4–C5; formed C1–C3, N2–C5
Ea = 2.97 eV, ΔE -1.46 eV

CO[CH:3]=[CH2:2].FC(F)C=[NH:1]>>CO[CH2:3][CH2:2]/[N:1]=C/C(F)F
broken N1–H4; formed N1–C2, H4–C3
Ea = 3.60 eV, ΔE -0.75 eV

CO[CH:4]=[CH2:3].N=Cc1c[cH:2]c(Cl)c[cH:1]1>>CO[C@H:4]1[C@H:2]2C=C(C=N)[C@H:1](C=C2Cl)[CH2:3]1
formed C1–C3, C2–C4
Ea = 1.58 eV, ΔE +0.02 eV

CO[CH:4]=[CH2:3].N=C[c:1]1cc[c:2](Cl)cc1>>CO[C@@H:4]1[C@@:1]2(C=N)C=C[C@:2](Cl)(C=C2)[CH2:3]1
formed C1–C4, C2–C3
Ea = 1.78 eV, ΔE +0.26 eV

COC=[CH2:3].N=Cc1c[cH:2]c(Cl)c[cH:1]1>>CO/C=[CH:3]/[CH:1]1C=C(Cl)[CH2:2]C=C1C=N
broken C3–H4; formed C1–C3, C2–H4
Ea = 2.63 eV, ΔE +0.44 eV

CO[CH:4]=[CH2:3].N=[CH:1]c1ccc(Cl)c[cH:2]1>>CO[C@@H:4]([C@@H:2]1C=C(Cl)C=CC1=[C:1]=N)[CH3:3]
broken C1–H5; formed C2–C4, H5–C3
Ea = 2.69 eV, ΔE +0.68 eV

C(=[NH:1])[O:2][c:3]1ccccc1.CO[CH:5]=[CH2:4]>>CO[CH:5]([NH:1]C=[O:2])[CH2:4][c:3]1ccccc1
broken O2–C3; formed N1–C5, C3–C4
Ea = 2.82 eV, ΔE -1.99 eV